Isomers by computed energy, kcal/mol (gas phase, no zero-point energy; best shapes found; machine-learned potential, ±0.6 kcal/mol)

CC(Cl)(CF)CCC=O < C[C@@H](C=O)[C@@](C)(Cl)CF < CC(Cl)(CF)C/C=C/O < C/C(=C/O)C(C)(Cl)CF < C=C(CO)C(C)(Cl)CF < C[C@](Cl)(CF)[C@H]1C[C@H]1O
0.0, 0.6, 6.5, 9.8, 14.2, 18.1

CC(CC=O)C(=N)N < CC1CCON=C1N < CC1CCONC1=N < CC(C#N)CCON < CC1=C(N)NOCC1
0.0, 33.2, 39.3, 41.4, 45.5

CCOB1CC=NC1 < CC1CN=CCBO1 < C=N/C=C\BOCC < CCO/B=C/C=N\C
0.0, 4.7, 22.2, 38.0

CC/C(CCO)=N\C < CC/C(=C\CO)NC < CC[C@H](NC)[C@@H]1CO1
0.0, 5.4, 22.6

CNNC=C=C=CC=S < CNNCC#CC=C=S < CN[NH+]1CC#CC=C1[S-]
0.0, 6.5, 40.1

CCOC(N)(F)C=O < CC[NH2+]C([O-])(F)C=O < CCO[C@]1(F)N[C@H]1O
0.0, 7.6, 23.8